Substituent effects on [R]c1ccco1, computed (gas phase, electronic energies; closed-shell steps only; lowest routes found; machine-learned potential, ±0.5 kcal/mol)

R = mercapto: Sc1ccco1 → C=C=CC(=O)S

| R | barrier (kcal/mol) | reaction energy (kcal/mol) |
|---|---|---|
| carbamoyl | 100 | +29 |
| dimethylphosphoryl | 93 | +32 |
| bromo | 80 | +16 |
| methoxy | 73 | +8 |
| dimethoxyphosphoryl | 97 | +34 |
| hydroxy | 78 | +8 |
| formyl | 95 | +33 |
| dihydroxyboryl | 106 | +35 |
| methylsulfinyl | 85 | +24 |
| fluoromethyl | 90 | +28 |
| methylsulfonyl | 89 | +27 |
| 4-fluorophenyl | 92 | +28 |
| allyl | 92 | +26 |
| fluoro | 73 | +8 |
| carboxy | 95 | +34 |
| peroxycarboxy | 96 | +34 |
| sulfooxy | 80 | +9 |
| cyano | 95 | +31 |
| hydroxymethyl | 87 | +23 |
| mercapto | 83 | +18 |